Calculated reactions and barriers (electronic energies, gas phase; relative to the pair in contact; products in contact; ±0.03 eV)

C=[O+:2][CH3:3].C[O:1]C(=O)CCF>>C=[O:2].C[O+:1](C(=O)CCF)[CH3:3]
broken O2–C3; formed O1–C3
reaction energy +0.80 eV; activation energy 1.32 eV

C=[O+:2][CH3:3].COC(CCF)=[O:1]>>C/[O+]=C(/CCF)[O:1][CH3:3].C=[O:2]
broken O2–C3; formed O1–C3
reaction energy +0.05 eV; activation energy 2.60 eV